Computed reactions and their energies (electronic energies, gas phase; products apart; closed-shell steps only; from a machine-learned potential)

reaction, reaction energy (eV)
C=C(C)CC(=O)CO>>CC1(C)CC(=O)CO1  -0.48 ± 0.01
C=C(C)CC(=O)CO>>CC1(C)CC(=O)C1O  +0.08 ± 0.01
C=C(C)CC(=O)CO>>C=C1CC(O)(CO)C1  +0.79 ± 0.01
C=C(C)CC(=O)CO>>CC(C)=CC(=O)CO  -0.15 ± 0.01
C=C(C)CC(=O)CO>>C=C(C)/C=C(/O)CO  +0.53 ± 0.01
C=C(C)CC(=O)CO>>C=C(C)C/C(O)=C\O  +0.58 ± 0.01
C=C(C)CC(=O)CO>>CC1=CC(CO)OC1  +0.22 ± 0.01
C=C(C)CC(=O)CO>>CC1COCC(=O)C1  -0.29 ± 0.02
C=C(C)CC(=O)CO>>C#CC.C=C(O)CO  +2.09 ± 0.01
C=C(C)CC(=O)CO>>C=C1COC(CO)C1  +0.35 ± 0.01
C=C(C)CC(=O)CO>>C=C(C)CC=O.C=O  +1.16 ± 0.01
Nc1ccc(CC(=O)C(O)CCO)cc1>>CCO.Nc1ccc(CC(=O)C=O)cc1  +0.97 ± 0.05
O=C(CC(F)F)C(O)[N+](=O)[O-]>>O=CC(=O)CC(F)F.O=NO  +0.52 ± 0.03
O=C(CC(F)F)C(O)[N+](=O)[O-]>>O=C(CC(F)F)O/[N+]([O-])=C\O  +0.47 ± 0.03
O=C(CC(F)F)C(O)[N+](=O)[O-]>>O=NOC(O)C(=O)CC(F)F  -0.14 ± 0.03
O=C(CC(F)F)C(O)[N+](=O)[O-]>>O=C(CC(F)F)/C(O)=[N+](/[O-])O  +0.17 ± 0.03